Computed reactions and their energies (gas phase, electronic energies; products apart; ±0.7 kcal/mol)

Start: C=C=C(CN)CC(=S)CO
- C=C(CO)SCC#CCN: energy change +11.5 kcal/mol
- C=N.CC#CCC(=S)CO: energy change +22.3 kcal/mol
- C=C(S)CO.C=C=C=CN: energy change +32.7 kcal/mol